Easiest reactions found, calculated (gas phase, electronic energies; products apart, ions in contact; machine-learned potential)

Reactant: CS(=O)C[NH3+]
Product: C[S+](O)CN
Reaction energy: -0.11 ± 0.02 eV
Barrier: 0.04 ± 0.02 eV

Reactant: CS(=O)C[NH3+]
Product: [CH2-][S+](O)C[NH3+]
Reaction energy: +1.20 ± 0.02 eV
Barrier: 2.48 ± 0.02 eV

Reactant: CS(=O)C[NH3+]
Product: C[S+]1CO1.N
Reaction energy: +1.41 ± 0.02 eV
Barrier: 2.97 ± 0.02 eV

---

Reactant: [NH3+]Cc1ccncc1
Product: NCC1=CC=[N+]=CC1
Reaction energy: +1.58 ± 0.02 eV
Barrier: 1.87 ± 0.02 eV

Reactant: [NH3+]Cc1ccncc1
Product: NCc1cc[nH+]cc1
Reaction energy: -0.63 ± 0.02 eV
Barrier: 3.26 ± 0.02 eV

Reactant: [NH3+]Cc1ccncc1
Product: [NH3+]Cc1c[c-][nH+]cc1
Reaction energy: +1.82 ± 0.02 eV
Barrier: 3.82 ± 0.02 eV

Reactant: [NH3+]Cc1ccncc1
Product: C=[NH2+].c1ccncc1
Reaction energy: +0.80 ± 0.02 eV
Barrier: 4.63 ± 0.09 eV

---

Reactant: O=C(O)CC(=O)c1cccs1
Product: C=C(O)c1cccs1.O=C=O
Reaction energy: +0.28 ± 0.03 eV
Barrier: 1.12 ± 0.03 eV

Reactant: O=C(O)CC(=O)c1cccs1
Product: O=C1CC(=O)[C@H]2SC=C[C@@H]2O1
Reaction energy: +1.04 ± 0.03 eV
Barrier: 3.18 ± 0.03 eV

Reactant: O=C(O)CC(=O)c1cccs1
Product: O.O=C=CC(=O)c1cccs1
Reaction energy: +1.34 ± 0.03 eV
Barrier: 3.18 ± 0.03 eV

Reactant: O=C(O)CC(=O)c1cccs1
Product: O=C1C=C(O)OC12CC=CS2
Reaction energy: +1.17 ± 0.03 eV
Barrier: 3.23 ± 0.03 eV

---

Reactant: C=CCC(=O)CC(=O)O
Product: C=CCC(=C)O.O=C=O
Reaction energy: +0.16 ± 0.02 eV
Barrier: 1.23 ± 0.02 eV

Reactant: C=CCC(=O)CC(=O)O
Product: O=C1CCCOC(=O)C1
Reaction energy: -0.18 ± 0.02 eV
Barrier: 2.46 ± 0.02 eV

Reactant: C=CCC(=O)CC(=O)O
Product: O=C1C=C(O)OCCC1
Reaction energy: +0.37 ± 0.02 eV
Barrier: 2.51 ± 0.02 eV

Reactant: C=CCC(=O)CC(=O)O
Product: C=CC/C(O)=C\C(=O)O
Reaction energy: +0.21 ± 0.02 eV
Barrier: 2.53 ± 0.02 eV

Reactant: C=CCC(=O)CC(=O)O
Product: C=C/C=C1\CC(O)(O)O1
Reaction energy: +1.23 ± 0.02 eV
Barrier: 2.55 ± 0.02 eV

Reactant: C=CCC(=O)CC(=O)O
Product: C=CCC(=O)C=C(O)O
Reaction energy: +0.24 ± 0.02 eV
Barrier: 2.94 ± 0.02 eV

Reactant: C=CCC(=O)CC(=O)O
Product: C=CCC(C)=O.O=C=O
Reaction energy: -0.32 ± 0.02 eV
Barrier: 3.26 ± 0.02 eV

---

Reactant: O=C(O)CC(=O)c1ccco1
Product: C=C(O)c1ccco1.O=C=O
Reaction energy: +0.17 ± 0.02 eV
Barrier: 1.14 ± 0.02 eV

Reactant: O=C(O)CC(=O)c1ccco1
Product: O=C(O)/C=C(/O)c1ccco1
Reaction energy: +0.27 ± 0.02 eV
Barrier: 2.53 ± 0.02 eV

Reactant: O=C(O)CC(=O)c1ccco1
Product: O=C1CC(=O)C2(CC=CO2)O1
Reaction energy: +0.42 ± 0.02 eV
Barrier: 2.77 ± 0.02 eV

Reactant: O=C(O)CC(=O)c1ccco1
Product: C=C(O)OC1C=COC1=C=O
Reaction energy: +2.96 ± 0.02 eV
Barrier: 3.15 ± 0.02 eV

Reactant: O=C(O)CC(=O)c1ccco1
Product: C=C=CC(=O)C(=O)CC(=O)O
Reaction energy: +1.36 ± 0.02 eV
Barrier: 4.39 ± 0.02 eV

---

Reactant: CC(=O)NC(=O)CC(=O)O
Product: C/C(O)=[NH+]/C(=O)/C=C(\[O-])O
Reaction energy: +1.36 ± 0.03 eV
Barrier: 1.42 ± 0.03 eV

Reactant: CC(=O)NC(=O)CC(=O)O
Product: C=C(O)O.CC(=O)N=C=O
Reaction energy: +1.95 ± 0.03 eV
Barrier: 2.27 ± 0.03 eV

Reactant: CC(=O)NC(=O)CC(=O)O
Product: C/C(O)=N/C(=O)CC(=O)O
Reaction energy: +0.41 ± 0.03 eV
Barrier: 2.34 ± 0.03 eV

Reactant: CC(=O)NC(=O)CC(=O)O
Product: CC(=O)N1C(=O)CC1(O)O
Reaction energy: +0.97 ± 0.03 eV
Barrier: 2.64 ± 0.03 eV